Calculated relative energies of isomers, kcal/mol (gas phase, no zero-point energy; best shapes found; machine-learned potential, ±0.6 kcal/mol)

isomer,energy
CNC1=C(N)CC=CC1=S,0.0
CNC1=C(S)C=CCC1=N,13.1
C/[NH+]=C1/C([S-])=CC=CC1N,19.6
C/[NH+]=C1/C(N)=CCC=C1[S-],24.1
C/[NH+]=C1\C([S-])=CC=CC1N,25.9

isomer,energy
O=C=CC(=O)C(F)Cl,0.0
O=C(O)C#CC(F)Cl,16.5
O=C=C=C(O)C(F)Cl,19.7
O=C(C#CO)C(F)Cl,37.9
OC#C/C(O)=C(\F)Cl,49.5
OC(Cl)=C=C1OC1F,58.9
OC(F)=C=C1OC1Cl,59.0

isomer,energy
O=C(O)C/C(CF)=N/O,0.0
O=C(O)/C=C(\CF)NO,10.9
O/N=C(/C=C(O)O)CF,13.5

isomer,energy
C=C1C(F)=C(C)C1N,0.0
C=C=C(F)/C(C)=C/N,5.6
CC1=C(F)C1(C)C=N,24.6

isomer,energy
[C-]#[N+]CCC(=C)OC(F)[SiH2]F,0.0
OC(F)[SiH2]C1=NCC=C1CF,11.3
OC(F)[SiH2]C1=C(CF)CC=N1,12.2
OC(F)[SiH2]C1=NCC/C1=C\F,13.1
FC[C@@]12CCN=C1[SiH2][C@@H](F)O2,16.5
OC1(CF)CCN=C1/[SiH]=C/F,44.8

isomer,energy
C[C@H]1OC(=N)[C@@](N)(F)[C@H]1N,0.0
C[C@@H](O)[C@H](N)[C@](N)(F)C#N,9.1
C[C-](O)[C@H]([NH3+])[C@](N)(F)C#N,76.8

isomer,energy
N#CCC/C(C#N)=N\O,0.0
N#CCC/C(C#N)=[NH+]\[O-],7.7
N#C/C(CC=C=N)=N/O,25.6

isomer,energy
COC/C(CCCl)=N\O,0.0
COC/C(CCCl)=[NH+]\[O-],9.8
COC/C(=C\CCl)NO,13.4
COCC(CCCl)N=O,16.9

isomer,energy
C[C@H]1C[C@H](Cl)[C@@](C)(O)O1,0.0
CC(=O)[C@@H](Cl)C[C@H](C)O,6.0
C/C(O)=C(\Cl)CC(C)O,13.5

isomer,energy
O/N=C(\CCl)Cc1ccco1,0.0
[O-]/[NH+]=C(\CCl)Cc1ccco1,10.1
O/N=C1/C[C@@]2(C=CCO2)[C@H]1Cl,24.5
O/N=C(\CCl)[C@@H]1[C@H]2C=CO[C@H]21,26.6
O=CC=C=CC/C(CCl)=N/O,29.6